[R]CC(=O)NC ([1,3] shift of a group): computed barriers for 17 substituents R (gas phase, electronic energies; closed-shell steps only; lowest routes found; ±2 kJ/mol)

R = fluoro: CNC(=O)CF → COC(=N)CF

barrier, kJ/mol
CCCC(=O)NC → CCCC(=N)OC: 308
CNC(=O)CO → COC(=N)CO: 315
CNC(=O)COC → COCC(=N)OC: 315
CNC(=O)CSC → COC(=N)CSC: 320
CNC(=O)CP(C)C → COC(=N)CP(C)C: 309
CNC(=O)CCl → COC(=N)CCl: 312
CNC(=O)COC(C)=O → COC(=N)COC(C)=O: 316
CNC(=O)CC(C)C → COC(=N)CC(C)C: 308
CNC(=O)CCOC → COCCC(=N)OC: 321
CNC(=O)CN → COC(=N)CN: 319
CNC(=O)CCCl → COC(=N)CCCl: 310
CNC(=O)CB(O)O → COC(=N)CB(O)O: 336
CNC(=O)CS → COC(=N)CS: 312
CNC(=O)CF → COC(=N)CF: 311
CCC(=O)NC → CCC(=N)OC: 309
CNC(=O)CBr → COC(=N)CBr: 312
CNC(C)=O → COC(C)=N: 309